Calculated reaction energies (gas phase, no zero-point energy; products apart; closed-shell steps only; from a machine-learned potential, ±0.8 kcal/mol)

reaction, reaction energy (kcal/mol)
C[C@@](N)(NN[C@@H](N)F)[C@@H](F)P >> C[C@@](N)(N/N=C\N)[C@@H](F)P.F  3.0
C[C@@](N)(NN[C@@H](N)F)[C@@H](F)P >> C[C@](N)(C=P)NN[C@@H](N)F.F  11.0
C[C@@](N)(NN[C@@H](N)F)[C@@H](F)P >> C/C(=N\N[C@@H](N)F)[C@@H](F)P.N  8.4
C[C@@](N)(NN[C@@H](N)F)[C@@H](F)P >> C[C@@](N)(N/N=C/N)[C@@H](F)P.F  8.9
C[C@@](N)(NN[C@@H](N)F)[C@@H](F)P >> C/C(NNC(N)F)=C(/F)P.N  17.2
CCC#C/C(=C\N)C(C)CO >> C=C(C)/C(C#CCC)=C/N.O  6.7
CCC#C/C(=C\N)C(C)CO >> C=O.CCC#C/C(=C\N)CC  20.0
CC/C=C(\C)C#CNS >> CCCC(C)=C=C=NS  -5.2
CC/C=C(\C)C#CNS >> CC(=C=CNS)C1CC1  2.5